[R]CC(=O)O with N,N-dimethylvinylamine (addition): computed barriers for 9 substituents R (electronic energies, gas phase; relative to separate molecules; lowest routes found; machine-learned potential, ±0.03 eV)

R = ethynyl: C#CCC(=O)O.C=CN(C)C → C#CCC(=O)OCCN(C)C

| R | barrier relative to R = H (eV) | reaction energy (eV) |
|---|---|---|
| bromo | -0.02 | -0.43 |
| cyano | 0.00 | -0.52 |
| H | 0.00 | -0.43 |
| ethynyl | 0.08 | -0.41 |
| dimethylphosphino | 0.09 | -0.40 |
| aminomethyl | 0.12 | -0.32 |
| methoxymethyl | 0.16 | -0.40 |
| amino | 0.21 | -0.40 |
| methyl | 0.22 | -0.37 |
(R = H: 1.90 eV)